Ring opening, calculated reaction energy and barrier (gas phase, no zero-point energy)

reaction energy, barrier in kcal/mol
CCCC12SN1CN2C → CCCC1=[N+](C)CN1[S-]: -6.4 ± 0.6, 12.4 ± 0.6
C=N[C@@H]1CC2=C1O[C@@H](F)[C@@H]2O → C=N/C=C1/O[C@@H](F)[C@H](O)C1=C: -28.2 ± 0.8, 35.6 ± 0.8
O=c1cc(F)cco1 → O=C=C/C(F)=C\C=O: 25.2 ± 0.6, 37.0 ± 0.6
CC1=C[C@@H]([C@@H](O)CF)[C@H]1N → CC(=C/N)/C=C/C(O)CF: -9.1 ± 0.7, 44.3 ± 0.7
C[C@@]12CC[C@]1(C)O2 → CC1=[O+][C-](C)CC1: 20.4 ± 0.3, 48.6 ± 2.0
NCCP1CC1O → C=P(=CO)CCN: 37.9 ± 0.5, 53.5 ± 2.1